[R]CN=C=O with furan (addition): computed barriers against R (gas phase, electronic energies; relative to separate molecules; lowest routes found; machine-learned potential, ±0.7 kcal/mol)

R = carboxymethyl: O=C=NCCC(=O)O.c1ccoc1 → O=C(O)C/C=N\C(=O)C1C=COC1

| R | barrier (kcal/mol) | reaction energy (kcal/mol) |
|---|---|---|
| bromo | 42.7 | 3.5 |
| chloro | 43.2 | 3.0 |
| formyl | 44.0 | 8.8 |
| silyl | 45.4 | 8.6 |
| hydroxymethyl | 45.6 | 6.0 |
| carboxymethyl | 45.7 | 7.4 |
| H | 47.9 | 8.8 |